Substituent effects on [R]NC(=O)NS ([1,3] hydrogen shift), calculated (electronic energies, gas phase; lowest routes found; from a machine-learned potential)

R = oxiranyl: O=C(NS)NC1CO1 → O/C(=N/S)NC1CO1

| R | barrier (kcal/mol) | reaction energy (kcal/mol) |
|---|---|---|
| H | 42.7 ± 0.4 | 13.1 ± 0.3 |
| 4-methoxyphenyl | 43.3 ± 0.9 | 14.9 ± 0.9 |
| oxiranyl | 43.2 ± 0.6 | 14.4 ± 0.6 |
| dimethylamino | 43.7 ± 0.6 | 15.0 ± 0.6 |
| isopropyl | 42.3 ± 0.6 | 14.4 ± 0.6 |